Computed reactions and barriers (gas phase, electronic energies; from a machine-learned potential, ±0.9 kcal/mol)

OB(O)[C@H](C[C@@H:2](C=[CH2:1])CF)[CH:3]=[CH2:4]>>OB(O)[C@@H]1C[C:2](CF)=C[CH2:1][C@H:3]1[CH3:4]
broken C2-H5; formed C1-C3, C4-H5
Ea = 51.1 kcal/mol, reaction energy -23.0 kcal/mol

* * *

CC#C[C@@H:3](C=[CH2:4])C[C@@H](C(F)F)[CH:2]=[CH2:1]>>CC#C[C:3]1=C[CH2:4][CH2:1][CH2:2]C(C(F)F)C1
broken C3-H5; formed C1-C4, C2-H5
Ea = 46.3 kcal/mol, reaction energy -24.3 kcal/mol

CC#C[C@H](C[C@H:2](C=[CH2:1])C(F)F)[CH:3]=[CH2:4]>>CC#C[C@@H]1C[C:2](C(F)F)=C[CH2:1][C@@H:3]1[CH3:4]
broken C2-H5; formed C1-C3, C4-H5
Ea = 50.6 kcal/mol, reaction energy -27.2 kcal/mol

C=[CH:1][C@@H](C[C@@H](C#CC)[CH:2]=[CH2:3])C(F)F>>C=[C:1]1[C@H](C(F)F)C[C@@H](C#CC)[CH2:2][CH2:3]1
broken C1-H4; formed C1-C3, C2-H4
Ea = 104.6 kcal/mol, reaction energy -24.9 kcal/mol